Isomers, calculated energies in kcal/mol (gas phase, no zero-point energy; best shapes found; ±0.6 kcal/mol)

C/C(C#N)=C(/C)C(=O)O < C=C1C(=O)OC(=N)C1C < C=C1C(=O)OC(N)=C1C < C=C1C(=N)OC(O)=C1C < CC1=C(C(=O)O)CC1=N < C=C(C(=O)O)C(C)=C=N < C=C(C(=O)O)C1(C)C=N1 < CC(=C=N)C1(C)OC1=O < CC1=C2CC2(O)OC1=N
0.0, 2.5, 3.9, 18.2, 20.0, 23.7, 42.5, 47.8, 73.3